Calculated reactions (gas phase, no zero-point energy; relative to separate molecules; machine-learned potential, ±0.9 kcal/mol)

**CC(C)COO.S/C=N\C1=CS1**
  CC(C)C(CC(=S)/N=C\S)OO   barrier 23.0 kcal/mol